Easiest reactions found, calculated (gas phase, no zero-point energy; relative to separate molecules; machine-learned potential, ±0.03 eV)

reaction, barrier, reaction energy (eV)
C=CCP.OC1=C(F)CN1 -> C[C@@H](CP)[C@]1(F)CN=C1O | 0.80 | -2.07
C=CCP.OC1=C(F)CN1 -> OC1=NCC1(F)CCCP | 0.86 | -2.03
C=CCP.OC1=C(F)CN1 -> C[C@@H](CP)[C@]1(F)CNC1=O | 0.89 | -2.73
C=CCP.OC1=C(F)CN1 -> O=C1NCC1(F)CCCP | 0.96 | -2.69
C=CCP.OC1=C(F)CN1 -> O[C@@]1(C/C=C\P)NC[C@H]1F | 1.45 | -1.62
C=CCP.OC1=C(F)CN1 -> C[C@@H](CP)[C@@]1(O)NC=C1F | 1.58 | -1.19